Easiest calculated reactions found for C=C(C)B(O)O, by partner (gas phase, no zero-point energy; reactants and products apart; machine-learned potential, ±0.03 eV)

barrier and reaction energy in eV
pyridine → C[C@]1(B(O)O)C[C@@H]2C=C[C@H]1C=N2   1.34   -0.04
methanethiol → C=C(C)B(O)SC.O   1.39   0.60
furan → C[C@]1(B(O)O)C[C@H]2C=C[C@@H]1O2   1.07   -0.29
formonitrile oxide → CC1(B(O)O)C=NOC1   0.62   -1.70
ozone → CC1(B(O)O)COOO1   0.18   -2.45
hydrogen fluoride → C=C(C)B(O)F.O   0.85   -0.21
hydrogen cyanide → C=C(CC=N)B(O)O   1.55   -0.35
phenol → CC(C)(B(O)O)C1C=CC=CC1=O   1.46   -0.10